Easiest reactions found, calculated (gas phase, electronic energies; reactants and products apart; closed-shell steps only; machine-learned potential)

{"reactant": "C=C(C)C#CC.c1ccoc1", "reactions_kj_mol": [{"product": "C=C(C)C1=C(C)[C@H]2C=C[C@@H]1O2", "reaction_energy": -53, "barrier": 120, "error": 2, "type": "[4+2] cycloaddition"}, {"product": "CC(C)=C=C(C)c1ccoc1", "reaction_energy": -111, "barrier": 231, "error": 2, "type": "addition"}, {"product": "CC=C=C(C)Cc1ccoc1", "reaction_energy": -90, "barrier": 247, "error": 2, "type": "addition"}, {"product": "CC#CC(C)Cc1ccco1", "reaction_energy": -103, "barrier": 387, "error": 2, "type": "addition"}]}


{"reactant": "C=C/C=C/c1ccncc1.CC(=O)O", "reactions_kj_mol": [{"product": "C=CC(Cc1ccncc1)OC(C)=O", "reaction_energy": -37, "barrier": 156, "error": 4, "type": "addition"}, {"product": "C[C@]1(O)CC=C[C@H](c2ccncc2)O1", "reaction_energy": -20, "barrier": 167, "error": 4, "type": "[4+2] cycloaddition"}, {"product": "C=CCC(OC(C)=O)c1ccncc1", "reaction_energy": -33, "barrier": 171, "error": 4, "type": "addition"}, {"product": "C=C(O)OCC/C=C/c1ccncc1", "reaction_energy": 65, "barrier": 226, "error": 4, "type": "addition"}]}


{"reactant": "C/C(=C/O)c1ccc(C#N)cc1", "reactions_kj_mol": [{"product": "C/C(C=O)=C1\\C=CC(C#N)=CC1", "reaction_energy": 91, "barrier": 159, "error": 4, "type": "[1,5] hydrogen shift"}]}


{"reactant": "C=C/C=C/C1CO1.Nc1ccccc1", "reactions_kj_mol": [{"product": "Nc1ccccc1C/C=C/CC1CO1", "reaction_energy": -93, "barrier": 303, "error": 4, "type": "addition"}]}


{"reactant": "C=C(C)c1ccncc1.S", "reactions_kj_mol": [{"product": "CC(C)=C1C=CN=CC1S", "reaction_energy": 35, "barrier": 164, "error": 9, "type": "addition"}, {"product": "CC(C)(S)c1ccncc1", "reaction_energy": -77, "barrier": 181, "error": 3, "type": "addition"}, {"product": "CC(CS)c1ccncc1", "reaction_energy": -77, "barrier": 224, "error": 3, "type": "addition"}, {"product": "C=C(C)C1=CC=NC(S)C1", "reaction_energy": 36, "barrier": 241, "error": 9, "type": "addition"}, {"product": "C/C(CS)=C1/C=CN=CC1", "reaction_energy": 43, "barrier": 252, "error": 3, "type": "addition"}, {"product": "C=C(C)C1=CC=NCC1S", "reaction_energy": 38, "barrier": 254, "error": 3, "type": "addition"}, {"product": "C=C(C)[C@H]1C=CN=C[C@@H]1S", "reaction_energy": 63, "barrier": 278, "error": 3, "type": "addition"}]}


{"reactant": "CCN(CO)ON=S", "reactions_kj_mol": [{"product": "CC/N=C/O.O=NS", "reaction_energy": -125, "barrier": 133, "error": 2}, {"product": "C/C=N\\CO.O=NS", "reaction_energy": -72, "barrier": 136, "error": 2}, {"product": "CC/N=C\\O.O=NS", "reaction_energy": -110, "barrier": 138, "error": 2}]}


{"reactant": "CC#C/C=C/C.CC(=O)O", "reactions_kj_mol": [{"product": "C/C=C/C=C(\\C)OC(C)=O", "reaction_energy": -108, "barrier": 142, "error": 2, "type": "addition"}, {"product": "CC#CC(CC)OC(C)=O", "reaction_energy": -45, "barrier": 167, "error": 2, "type": "addition"}, {"product": "C=CC(C#CC)C(C)(O)O", "reaction_energy": 23, "barrier": 186, "error": 2, "type": "addition"}, {"product": "CC1=C=C[C@H](C)O[C@]1(C)O", "reaction_energy": 91, "barrier": 192, "error": 2, "type": "[4+2] cycloaddition"}, {"product": "CC1=C=C[C@H](C)[C@@](C)(O)O1", "reaction_energy": 78, "barrier": 208, "error": 2, "type": "[4+2] cycloaddition"}, {"product": "C=C(O)OC(C)CC#CC", "reaction_energy": 50, "barrier": 209, "error": 2, "type": "addition"}, {"product": "C/C=C/C(C(C)=O)=C(\\C)O", "reaction_energy": -123, "barrier": 236, "error": 2}, {"product": "CC=C=C=C(C)OC(C)O", "reaction_energy": 71, "barrier": 257, "error": 2, "type": "addition"}]}


{"reactant": "C=C/C=C/C.CCO", "reactions_kj_mol": [{"product": "C/C=C\\[C@H](C)[C@@H](C)O", "reaction_energy": -100, "barrier": 218, "error": 8, "type": "addition"}, {"product": "C=CCC(C)OCC", "reaction_energy": -53, "barrier": 234, "error": 1, "type": "addition"}, {"product": "C/C=C\\C(C)CCO", "reaction_energy": -83, "barrier": 236, "error": 8, "type": "addition"}, {"product": "C/C=C/CCCCO", "reaction_energy": -78, "barrier": 381, "error": 2, "type": "addition"}]}